Calculated relative energies of isomers, kcal/mol (electronic energies, gas phase; best shapes found; from a machine-learned potential, ±0.3 kcal/mol)

isomer,energy
CCC1COC(=O)O1,0.0
O=C1CCC(CO)O1,2.7
O=C1CCC(O)CO1,7.5
O[C@@]12CC[C@@H](CO1)O2,15.2
O[C@@H]1O[C@@H]2CO[C@H]1C2,26.0
OCC1CC=C(O)O1,27.9